Easiest reactions found, calculated (gas phase, electronic energies; reactants and products apart; closed-shell steps only)

Reactions of CONC(C)C=O
→ CC(=N)C=O.CO: Ea = 52.3 ± 0.5 kcal/mol   ΔE -23.6 ± 0.5 kcal/mol
→ CON/C(C)=C/O: Ea = 76.4 ± 0.5 kcal/mol   ΔE +7.4 ± 0.5 kcal/mol
→ C[C@@H]1NOC[C@H]1O: Ea = 78.9 ± 0.5 kcal/mol   ΔE -8.2 ± 0.5 kcal/mol
→ CNC(C=O)OC: Ea = 85.7 ± 0.5 kcal/mol   ΔE -25.7 ± 0.5 kcal/mol

* * *

Reactions of CC[C@@]1(C)NS[C@H](O)[C@H]1N
→ CC[C@@](C)(NS)[C@H](N)C=O: Ea = 48.8 ± 0.7 kcal/mol   ΔE +11.5 ± 0.7 kcal/mol
→ CCC1(C)NSC=C1N.O: Ea = 66.0 ± 0.7 kcal/mol   ΔE +8.3 ± 0.7 kcal/mol
→ CCC(C)(CN)NSC=O: Ea = 87.6 ± 0.7 kcal/mol   ΔE +3.7 ± 0.7 kcal/mol
→ C.CCC1=NS[C@H](O)[C@H]1N: Ea = 95.5 ± 0.7 kcal/mol   ΔE +7.1 ± 0.7 kcal/mol
→ CC[C@@H](C)NS[C@H](O)C=N: Ea = 112.2 ± 0.7 kcal/mol   ΔE +11.7 ± 0.7 kcal/mol

* * *

Reactions of O=C=C(Cl)C(Cl)Cl
→ O=C(Cl)/C(Cl)=C/Cl: Ea = 28.2 ± 0.5 kcal/mol   ΔE -18.2 ± 0.5 kcal/mol
→ O=C(Cl)/C(Cl)=C\Cl: Ea = 39.7 ± 0.5 kcal/mol   ΔE -13.1 ± 0.5 kcal/mol
→ O=C(Cl)C=C(Cl)Cl: Ea = 57.3 ± 0.5 kcal/mol   ΔE -16.8 ± 0.5 kcal/mol
→ O=CC(Cl)=C(Cl)Cl: Ea = 63.4 ± 0.5 kcal/mol   ΔE -5.2 ± 0.5 kcal/mol
→ OC1=C(Cl)C1(Cl)Cl: Ea = 96.3 ± 0.6 kcal/mol   ΔE +28.5 ± 0.5 kcal/mol

* * *

Reactions of [BH3-][S+]=C=NCC
→ BS/C=N/CC: Ea = 12.8 ± 0.5 kcal/mol   ΔE -22.7 ± 0.4 kcal/mol
→ C=C.[BH3-][SH+]C#N: Ea = 45.8 ± 0.4 kcal/mol   ΔE +34.1 ± 0.4 kcal/mol
→ [BH3-][S+](C#N)CC: Ea = 64.0 ± 0.4 kcal/mol   ΔE -0.2 ± 0.4 kcal/mol
→ [BH3-]/[S+]=C\N=C\C: Ea = 72.0 ± 0.4 kcal/mol   ΔE +5.3 ± 0.4 kcal/mol

* * *

Reactions of NC#CO
→ [NH2+]=C=C[O-]: Ea = 55.1 ± 0.3 kcal/mol   ΔE -3.5 ± 0.3 kcal/mol
→ N=C[C]O: Ea = 71.8 ± 0.3 kcal/mol   ΔE +15.0 ± 0.3 kcal/mol

* * *

Reactions of C[SiH2]N(C)C.N#CC1(O)CC1
→ CN(C)[SiH](C)/N=C/C1(O)CC1: Ea = 42.2 ± 0.8 kcal/mol   ΔE -33.3 ± 0.8 kcal/mol

* * *

Reactions of CC(=O)OC1=CC1C
→ C/C=C\[C]OC(C)=O: Ea = 32.5 ± 0.3 kcal/mol   ΔE +12.8 ± 0.3 kcal/mol
→ CC(=O)C(C)C=C=O: Ea = 44.5 ± 0.3 kcal/mol   ΔE -35.6 ± 0.3 kcal/mol
→ CC(=O)[C@@H]1C(=O)[C@@H]1C: Ea = 47.5 ± 0.3 kcal/mol   ΔE -16.6 ± 0.3 kcal/mol
→ C=C=O.CC1CC1=O: Ea = 58.1 ± 0.4 kcal/mol   ΔE +12.3 ± 0.3 kcal/mol
→ C=C=O.CC1C=C1O: Ea = 67.5 ± 0.4 kcal/mol   ΔE +34.4 ± 0.3 kcal/mol
→ C=C(O)OC1=CC1C: Ea = 76.1 ± 0.3 kcal/mol   ΔE +25.3 ± 0.3 kcal/mol

* * *

Reactions of CC1=CC(N)N1.CCC(=O)C#[PH2]
→ CC1=NC(N)C1.CCC(O)=C=P: Ea = 4.9 ± 0.8 kcal/mol   ΔE -41.9 ± 0.9 kcal/mol